Computed reactions, easiest found (gas phase, electronic energies; reactants and products apart; closed-shell steps only; machine-learned potential)

Reactant: CN(C)C(O)(CS)OCO
Product: C=O.CNC.O=C(O)CS
Barrier: 20 ± 1 kcal/mol
Reaction energy: 18 ± 1 kcal/mol

Reactant: CN(C)C(O)(CS)OCO
Product: CN(C)C(=O)OCO.CS
Barrier: 75 ± 1 kcal/mol
Reaction energy: -13 ± 1 kcal/mol


Reactant: C/N=C(\N)C#N.CCCC(C)C
Product: CC(C)CCCN(C)C(N)=C=N
Barrier: 91 ± 2 kcal/mol
Reaction energy: 23 ± 1 kcal/mol


Reactant: CC[C@@H]1C(=C=O)CCC[C@H]1O
Product: CC[C@@H]1C2=C(O)O[C@@H]1CCC2
Barrier: 72 ± 1 kcal/mol
Reaction energy: 29 ± 1 kcal/mol

Reactant: CC[C@@H]1C(=C=O)CCC[C@H]1O
Product: CC[C@H]1[C@H]2CCC[C@H]1C(=O)O2
Barrier: 93 ± 1 kcal/mol
Reaction energy: 71 ± 1 kcal/mol


Reactant: CC(=O)C(Br)N=N
Product: C/C(O)=C/Br.N#N
Barrier: 15 ± 1 kcal/mol
Reaction energy: -49 ± 1 kcal/mol

Reactant: CC(=O)C(Br)N=N
Product: CC(=O)/C=N\NBr
Barrier: 43 ± 1 kcal/mol
Reaction energy: 14 ± 1 kcal/mol

Reactant: CC(=O)C(Br)N=N
Product: CC(=O)N/N=C/Br
Barrier: 46 ± 1 kcal/mol
Reaction energy: -16 ± 1 kcal/mol

Reactant: CC(=O)C(Br)N=N
Product: C=C=O.N/N=C\Br
Barrier: 54 ± 1 kcal/mol
Reaction energy: 16 ± 1 kcal/mol

Reactant: CC(=O)C(Br)N=N
Product: CC(=O)/C(Br)=N\N
Barrier: 56 ± 1 kcal/mol
Reaction energy: -10 ± 1 kcal/mol

Reactant: CC(=O)C(Br)N=N
Product: C=C=O.N/N=C/Br
Barrier: 57 ± 1 kcal/mol
Reaction energy: 23 ± 1 kcal/mol

Reactant: CC(=O)C(Br)N=N
Product: C/C(O)=C(/Br)N=N
Barrier: 61 ± 1 kcal/mol
Reaction energy: -1 ± 1 kcal/mol

Reactant: CC(=O)C(Br)N=N
Product: C/C(O)=C(\Br)N=N
Barrier: 62 ± 1 kcal/mol
Reaction energy: 1 ± 1 kcal/mol


Reactant: CS[C@@]1(C)C[C@@H](O)N1
Product: CSC(C)(N)CC=O
Barrier: 43 ± 1 kcal/mol
Reaction energy: -11 ± 1 kcal/mol

Reactant: CS[C@@]1(C)C[C@@H](O)N1
Product: C=CO.CSC(C)=N
Barrier: 62 ± 2 kcal/mol
Reaction energy: 10 ± 1 kcal/mol

Reactant: CS[C@@]1(C)C[C@@H](O)N1
Product: CSC(C)(C)NC=O
Barrier: 81 ± 1 kcal/mol
Reaction energy: -24 ± 1 kcal/mol


Reactant: CCCC(F)=C=C(C)C
Product: C=C.C=C(F)C=C(C)C
Barrier: 51 ± 1 kcal/mol
Reaction energy: 11 ± 1 kcal/mol

Reactant: CCCC(F)=C=C(C)C
Product: C=C(C)C#CCCC.F
Barrier: 62 ± 1 kcal/mol
Reaction energy: 10 ± 1 kcal/mol

Reactant: CCCC(F)=C=C(C)C
Product: CCC=C=C=C(C)C.F
Barrier: 66 ± 1 kcal/mol
Reaction energy: 17 ± 1 kcal/mol

Reactant: CCCC(F)=C=C(C)C
Product: C=CC.CC(C)C#CF
Barrier: 67 ± 1 kcal/mol
Reaction energy: 44 ± 1 kcal/mol